Loss of water, calculated barrier and reaction energy (gas phase, electronic energies; products apart; closed-shell steps only; ±2 kJ/mol)

(barrier, reaction energy; kJ/mol)
C/C=C(\C)CSN(C)O>>C=NSC/C(C)=C/C.O  203  -94
C[C@]1(O)NCC[C@@H]1N>>CC1=C(N)CCN1.O  215  54
CC#CC(N)O>>CC#CC=N.O  220  41
N=C1CCC(N)(O)O1>>N=C1CCC(=N)O1.O  227  52
C[C@](N)(F)[C@@H](N)O>>CC(N)(F)C=N.O  242  64
CC(F)C(=S)CNCO>>C=NCC(=S)C(C)F.O  253  62
CC[C@H](C)[C@@](C)(O)[SiH3]>>C=C([SiH3])C(C)CC.O  263  31
C=C=C(/C=N/O)CNC>>C=C=C(C#N)CNC.O  265  -114
NCSC(CO)SS>>C=C(SS)SCN.O  271  50
C[C@H]1CC(=O)[C@@]1(Cl)CCO>>C=C[C@]1(Cl)C(=O)C[C@@H]1C.O  277  62
C[C@H]1C=C(O)NC[C@@H]1C>>C[C@H]1C=C=NC[C@@H]1C.O  284  224
NCC[C@H]1N[C@@H]1O>>NCCC1C=N1.O  286  102
O[C@H]1COC[C@@H]1OCF>>FCOC1C=COC1.O  317  37
CNNCCO>>C=CNNC.O  331  44
C[C@H](C[C@H](O)C=O)NO>>CC(CC=C=O)NO.O  380  62